Isomers by computed energy, kJ/mol (electronic energies, gas phase; best shapes found; from a machine-learned potential, ±2 kJ/mol)

isomer,energy
CCC(C)(C=N)CO,0
CC(CO)CCC=N,2
C[C@@]1(CO)CC[C@@H]1N,29

isomer,energy
O=N/C(Cl)=C\O,0
OC1ON=C1Cl,3
OC=C=NOCl,209